Loss of ammonia, calculated (gas phase, no zero-point energy; closed-shell steps only; from a machine-learned potential, ±0.02 eV)

(barrier; eV)
- CCC(C)(N)CCl → C=C(CC)CCl.N: 3.23
- CN1NCC(N)C1=O → Cn1[nH]ccc1=O.N: 3.05
- C=CC(=N)C(N)N → C=CC(=N)C=N.N: 2.36
- CN1[C@H](S)[C@H]1ON → CN1C(=O)C1S.N: 3.22
- NCCNN → N.N=CCN: 3.10
- COC(=O)C(=O)N(C)N → C=NC(=O)C(=O)OC.N: 3.10